Calculated reactions, lowest barriers found (gas phase, no zero-point energy; reactants and products apart; closed-shell steps only)

Reactant: CCN(C)/C(=C/F)OC
Product: C/N=C(/CF)OC.C=C
Reaction energy: 41 ± 3 kJ/mol
Barrier: 212 ± 3 kJ/mol

Reactant: CCN(C)/C(=C/F)OC
Product: CCN(C)C(=O)C(C)F
Reaction energy: -179 ± 3 kJ/mol
Barrier: 273 ± 3 kJ/mol

Reactant: CCN(C)/C(=C/F)OC
Product: C=C.CN/C(=C/F)OC
Reaction energy: 91 ± 3 kJ/mol
Barrier: 321 ± 3 kJ/mol

Reactant: CCN(C)/C(=C/F)OC
Product: CC/N=C(\OC)C(C)F
Reaction energy: -89 ± 3 kJ/mol
Barrier: 327 ± 3 kJ/mol

* * *

Reactant: OC[SiH2]OC(F)(F)F
Product: O=C(F)F.OC[SiH2]F
Reaction energy: 0 ± 2 kJ/mol
Barrier: 149 ± 2 kJ/mol

Reactant: OC[SiH2]OC(F)(F)F
Product: C1O[SiH2]1.OC(F)(F)F
Reaction energy: 168 ± 2 kJ/mol
Barrier: 233 ± 2 kJ/mol

Reactant: OC[SiH2]OC(F)(F)F
Product: O[SiH2]COC(F)(F)F
Reaction energy: -17 ± 2 kJ/mol
Barrier: 234 ± 3 kJ/mol

Reactant: OC[SiH2]OC(F)(F)F
Product: C[SiH](O)OC(F)(F)F
Reaction energy: -239 ± 2 kJ/mol
Barrier: 242 ± 2 kJ/mol

Reactant: OC[SiH2]OC(F)(F)F
Product: FC(F)(F)O[SiH]1CO1.[H][H]
Reaction energy: 89 ± 2 kJ/mol
Barrier: 245 ± 3 kJ/mol

Reactant: OC[SiH2]OC(F)(F)F
Product: [OH2+]C[SiH-]OC(F)(F)F
Reaction energy: 260 ± 2 kJ/mol
Barrier: 264 ± 2 kJ/mol

Reactant: OC[SiH2]OC(F)(F)F
Product: F.FC1(F)OC[SiH2]O1
Reaction energy: 18 ± 2 kJ/mol
Barrier: 279 ± 2 kJ/mol

* * *

Reactant: CC(C=N)CCCBr
Product: Br.C=CCC(C)C=N
Reaction energy: 91 ± 2 kJ/mol
Barrier: 242 ± 2 kJ/mol

Reactant: CC(C=N)CCCBr
Product: C/C=C\N.C=CCBr
Reaction energy: 114 ± 2 kJ/mol
Barrier: 263 ± 2 kJ/mol

Reactant: CC(C=N)CCCBr
Product: C=CCCCBr.C=N
Reaction energy: 125 ± 2 kJ/mol
Barrier: 366 ± 9 kJ/mol

Reactant: CC(C=N)CCCBr
Product: N[C@@H]1C[C@@H]1CCCBr
Reaction energy: 53 ± 2 kJ/mol
Barrier: 390 ± 2 kJ/mol

Reactant: CC(C=N)CCCBr
Product: C#N.CCCCCBr
Reaction energy: 41 ± 2 kJ/mol
Barrier: 422 ± 2 kJ/mol

* * *

Reactant: CSCC12N=S1N2N.N=C1C=CC1O
Product: CS/C=C1\N(N)SN1[C@@H]1CC(=N)[C@H]1O
Reaction energy: -16 ± 4 kJ/mol
Barrier: 165 ± 4 kJ/mol

Reactant: CSCC12N=S1N2N.N=C1C=CC1O
Product: CSCC12N=S1N2NC1CC(O)C1=N
Reaction energy: -99 ± 4 kJ/mol
Barrier: 243 ± 4 kJ/mol

* * *

Reactant: CC=C=C1CCCOC1=S
Product: SC1=C(C2=CC2)CCCO1
Reaction energy: 97 ± 3 kJ/mol
Barrier: 232 ± 3 kJ/mol

Reactant: CC=C=C1CCCOC1=S
Product: C=CCC(=C=CC)C(=O)S
Reaction energy: 6 ± 3 kJ/mol
Barrier: 258 ± 3 kJ/mol

Reactant: CC=C=C1CCCOC1=S
Product: C/C=C\C(=C=S)CCC=O
Reaction energy: 2 ± 3 kJ/mol
Barrier: 266 ± 3 kJ/mol

Reactant: CC=C=C1CCCOC1=S
Product: C=C/C=C1/CCCOC1=S
Reaction energy: -52 ± 3 kJ/mol
Barrier: 281 ± 3 kJ/mol

Reactant: CC=C=C1CCCOC1=S
Product: CC=C=C(C=S)CCC=O
Reaction energy: 28 ± 3 kJ/mol
Barrier: 306 ± 3 kJ/mol

Reactant: CC=C=C1CCCOC1=S
Product: C#CC1=C(SC)OCCC1
Reaction energy: 37 ± 3 kJ/mol
Barrier: 317 ± 3 kJ/mol

* * *

Reactant: CCC([SiH3])/C(C)=C\S
Product: CC/C=C(/C)C=S.[SiH4]
Reaction energy: 105 ± 2 kJ/mol
Barrier: 220 ± 2 kJ/mol

Reactant: CCC([SiH3])/C(C)=C\S
Product: C/C(C=S)=C\[SiH3].CC
Reaction energy: 87 ± 2 kJ/mol
Barrier: 276 ± 2 kJ/mol

* * *

Reactant: BC[C@@]1(C)C[C@H](N)CN1
Product: BCC(C)(CC=N)NC
Reaction energy: 60 ± 3 kJ/mol
Barrier: 419 ± 3 kJ/mol

* * *

Reactant: CCC(C)(C)C(C)N
Product: C=CC(C)(C)CC.N
Reaction energy: 64 ± 2 kJ/mol
Barrier: 306 ± 2 kJ/mol

Reactant: CCC(C)(C)C(C)N
Product: C.CCC(C)(C)C=N
Reaction energy: 58 ± 2 kJ/mol
Barrier: 359 ± 9 kJ/mol

Reactant: CCC(C)(C)C(C)N
Product: CC=N.CCC(C)C
Reaction energy: 73 ± 2 kJ/mol
Barrier: 419 ± 2 kJ/mol

Reactant: CCC(C)(C)C(C)N
Product: C=C.CC(C)C(C)N
Reaction energy: 107 ± 2 kJ/mol
Barrier: 473 ± 2 kJ/mol